Calculated reactions, lowest barriers found (gas phase, no zero-point energy; products apart; closed-shell steps only; machine-learned potential)

From CCSC(C)(C)SC

| product | barrier (kcal/mol) | reaction energy (kcal/mol) |
|---|---|---|
| C=C(C)SC.CCS | 63 ± 1 | +22 ± 1 |
| C=C(C)SCC.CS | 64 ± 2 | +23 ± 1 |
| CC=S.CSC(C)C | 68 ± 2 | +23 ± 1 |
| C=C.CSC(C)(C)S | 71 ± 1 | +26 ± 1 |
| CC(C)=S.CCSC | 75 ± 1 | +19 ± 1 |
| CCC(C)(C)SSC | 79 ± 1 | -8 ± 1 |
| CCSSC(C)(C)C | 79 ± 1 | -9 ± 1 |